Easiest reactions found, calculated (gas phase, electronic energies; products apart; closed-shell steps only)

From [SiH3][C@@H](C=S)[C@@H]1CN1
- NC/C=C(/[SiH3])C=S: barrier 48.2 ± 0.5 kcal/mol   ΔE = -12.7 ± 0.5 kcal/mol
- C1=NC1.[SiH3]/C=C\S: barrier 51.0 ± 0.5 kcal/mol   ΔE = 35.3 ± 0.5 kcal/mol
- C[C@@H]1N[SiH2][C@H]1C=S: barrier 72.4 ± 2.1 kcal/mol   ΔE = -34.2 ± 0.5 kcal/mol
- C1=CN1.[SiH3]/C=C/S: barrier 79.3 ± 0.5 kcal/mol   ΔE = 67.3 ± 0.5 kcal/mol

---

From COC[C@@H]1N[C@H]1C
- COCC1[NH2+][C-]1C: barrier 65.3 ± 0.5 kcal/mol   ΔE = 51.3 ± 0.5 kcal/mol  ([1,2] hydrogen shift)
- C=CC(N)COC: barrier 70.7 ± 0.5 kcal/mol   ΔE = -8.6 ± 0.5 kcal/mol
- C.CC1=NC1CO: barrier 96.5 ± 0.5 kcal/mol   ΔE = 11.2 ± 0.5 kcal/mol  (loss of methane)

---

From C/C(O)=C/C(C)(C)O[SiH3]
- CC(=O)C=C(C)C.O[SiH3]: barrier 27.6 ± 0.7 kcal/mol   ΔE = 6.4 ± 0.6 kcal/mol
- CC(C)=CC(C)O.O=[SiH2]: barrier 53.4 ± 0.6 kcal/mol   ΔE = 35.5 ± 0.6 kcal/mol
- CC(=O)CC(C)(C)O[SiH3]: barrier 66.5 ± 0.6 kcal/mol   ΔE = -7.0 ± 0.6 kcal/mol  ([1,3] hydrogen shift)
- C/C=C/C(C)(C)O[SiH2]O: barrier 67.3 ± 0.6 kcal/mol   ΔE = -36.9 ± 0.6 kcal/mol
- CC(C)=C=C(C)O.O[SiH3]: barrier 76.3 ± 0.6 kcal/mol   ΔE = 31.7 ± 0.6 kcal/mol
- C=C=CC(C)(C)O[SiH3].O: barrier 90.5 ± 0.6 kcal/mol   ΔE = 34.0 ± 0.6 kcal/mol  (loss of water)

---

From C=C1C(C)=NOC1C
- C=C(C(C)=N)C(C)=O: barrier 58.4 ± 2.1 kcal/mol   ΔE = -23.6 ± 0.6 kcal/mol
- C/C(N=O)=C1\CC1C: barrier 71.9 ± 0.6 kcal/mol   ΔE = 44.8 ± 2.1 kcal/mol  ([1,5] shift of a group)
- C=C1NOC(C)C1=C: barrier 78.4 ± 0.6 kcal/mol   ΔE = 20.5 ± 0.6 kcal/mol  ([1,3] hydrogen shift)
- Cc1noc(C)c1C: barrier 81.1 ± 0.6 kcal/mol   ΔE = -21.0 ± 0.6 kcal/mol  ([1,3] hydrogen shift)
- C=CC(=C)C(C)N=O: barrier 89.3 ± 0.6 kcal/mol   ΔE = 34.2 ± 0.6 kcal/mol

---

From NC1=C[C@@H]2[C@@H](F)[C@H]12
- NC1=CC(F)C=C1: barrier 28.6 ± 2.2 kcal/mol   ΔE = -41.0 ± 0.5 kcal/mol  (ring opening)
- N[C@@]12C=C[C@@H]1[C@H]2F: barrier 31.7 ± 0.5 kcal/mol   ΔE = 7.2 ± 0.5 kcal/mol  ([1,3] shift of a group)
- N=C1C=CC1CF: barrier 53.7 ± 0.5 kcal/mol   ΔE = -19.4 ± 0.5 kcal/mol
- NC1=C/C(=C\F)C1: barrier 66.7 ± 2.1 kcal/mol   ΔE = -19.1 ± 0.5 kcal/mol

---

From CC#CC1=CCCO1
- CC#C[C-]1CCC=[O+]1: barrier 66.9 ± 0.3 kcal/mol   ΔE = 42.2 ± 2.0 kcal/mol  (hydrogen shift)
- CC#CC(=O)/C=C\C: barrier 68.2 ± 0.3 kcal/mol   ΔE = -1.4 ± 0.3 kcal/mol
- C=C=C=C1CCCO1: barrier 68.3 ± 0.3 kcal/mol   ΔE = 9.9 ± 0.3 kcal/mol  ([1,5] hydrogen shift)
- CC#C[C-]1C=CC[OH+]1: barrier 81.5 ± 0.3 kcal/mol   ΔE = 70.0 ± 0.3 kcal/mol  (hydrogen shift)
- CC=C=C1C=CCO1: barrier 87.5 ± 0.3 kcal/mol   ΔE = 1.7 ± 0.3 kcal/mol  ([1,5] hydrogen shift)

---

From CCCCSC(C)(S)CS
- CC(=S)CS.CCCCS: barrier 37.9 ± 0.7 kcal/mol   ΔE = 18.2 ± 0.7 kcal/mol
- C=C(CS)SCCCC.S: barrier 56.0 ± 0.7 kcal/mol   ΔE = 20.5 ± 0.7 kcal/mol  (loss of hydrogen sulfide)
- CCCCS/C(C)=C/S.S: barrier 58.2 ± 0.7 kcal/mol   ΔE = 18.9 ± 0.7 kcal/mol  (loss of hydrogen sulfide)
- C=C(S)CS.CCCCS: barrier 61.3 ± 2.1 kcal/mol   ΔE = 22.1 ± 0.7 kcal/mol
- CCCCS/C(C)=C\S.S: barrier 70.2 ± 2.1 kcal/mol   ΔE = 17.6 ± 0.7 kcal/mol  (loss of hydrogen sulfide)
- CCCCC(C)(CS)SS: barrier 78.3 ± 0.7 kcal/mol   ΔE = -7.0 ± 0.7 kcal/mol
- C=S.CCCCSC(C)S: barrier 79.3 ± 0.7 kcal/mol   ΔE = 29.4 ± 0.7 kcal/mol

---

From CCON=C=O
- CC=O.N#CO: barrier 42.2 ± 0.4 kcal/mol   ΔE = -19.5 ± 0.4 kcal/mol  (loss of acetaldehyde)
- C=C.O=CN=O: barrier 67.6 ± 0.6 kcal/mol   ΔE = 39.2 ± 2.0 kcal/mol  (loss of ethylene)
- OC1=NOCC1: barrier 74.3 ± 0.5 kcal/mol   ΔE = -13.4 ± 0.4 kcal/mol

---

From C[C@@H]1P(C)[Si@@]1(C)CF
- C=P[Si](C)(CC)CF: barrier 54.0 ± 2.1 kcal/mol   ΔE = -1.1 ± 0.6 kcal/mol

---

From C=C(CN=O)OCC
- C=C.CC(=O)CN=O: barrier 49.1 ± 0.6 kcal/mol   ΔE = 9.8 ± 0.6 kcal/mol  (loss of ethylene)
- CCOC1C=NOC1: barrier 61.0 ± 0.6 kcal/mol   ΔE = -19.6 ± 0.6 kcal/mol
- C=C(/C=N/O)OCC: barrier 63.1 ± 0.6 kcal/mol   ΔE = -16.5 ± 0.6 kcal/mol  ([1,3] hydrogen shift)
- C#COCC.C=NO: barrier 69.0 ± 0.6 kcal/mol   ΔE = 35.8 ± 0.6 kcal/mol
- C=C.C=C(O)CN=O: barrier 71.0 ± 0.6 kcal/mol   ΔE = 19.5 ± 0.6 kcal/mol  (loss of ethylene)
- C=CCN=O.CC=O: barrier 82.1 ± 0.6 kcal/mol   ΔE = 11.0 ± 0.6 kcal/mol  (loss of acetaldehyde)

---

From C=NON(CF)C(C)=O
- C/C(=N\CF)OCN=O: barrier 46.8 ± 0.6 kcal/mol   ΔE = -5.3 ± 0.6 kcal/mol  ([3,3] sigmatropic shift)
- CC(=O)/N=C/F.CN=O: barrier 46.9 ± 0.6 kcal/mol   ΔE = -3.9 ± 0.6 kcal/mol
- C/C(=N/CF)OCN=O: barrier 52.2 ± 0.6 kcal/mol   ΔE = -1.0 ± 0.6 kcal/mol  ([3,3] sigmatropic shift)
- CC(=O)/N=C\F.CN=O: barrier 53.1 ± 0.6 kcal/mol   ΔE = -3.5 ± 0.6 kcal/mol
- C=NON(CF)C(=C)O: barrier 69.9 ± 0.6 kcal/mol   ΔE = 22.0 ± 0.6 kcal/mol  ([1,3] hydrogen shift)
- C=C1OCNON1CF: barrier 70.4 ± 0.7 kcal/mol   ΔE = 21.8 ± 0.6 kcal/mol

---

From F/C(CCl)=C1/OP1
- C=C(F)C1=PO1.Cl: barrier 46.2 ± 0.5 kcal/mol   ΔE = 21.6 ± 0.5 kcal/mol  (loss of hydrogen chloride)
- F[C@@]1(CCl)[C@@H]2OP21: barrier 48.5 ± 2.1 kcal/mol   ΔE = -1.3 ± 0.5 kcal/mol
- F/C(CCl)=C1/[OH+][P-]1: barrier 56.4 ± 2.1 kcal/mol   ΔE = 37.5 ± 2.1 kcal/mol  ([1,2] hydrogen shift)
- FC(CCl)C1=PO1: barrier 63.6 ± 0.5 kcal/mol   ΔE = 8.9 ± 0.5 kcal/mol  ([1,3] hydrogen shift)